Lowest calculated barriers found (gas phase, electronic energies; products apart; closed-shell steps only; machine-learned potential, ±0.6 kcal/mol)

C/N=C(\C)C(C)(C)N(C)C

| product | barrier (kcal/mol) | reaction energy (kcal/mol) |
|---|---|---|
| C.C=N[C]C(C)(C)N(C)C | 89 | 49 |
| C.C=C(/C(C)=N/C)N(C)C | 94 | 16 |
| C/N=C(\C)C(C)CN(C)C | 109 | 1 |

COC(O)(CC=O)c1ccccc1

| product | barrier (kcal/mol) | reaction energy (kcal/mol) |
|---|---|---|
| C=CO.COC(=O)c1ccccc1 | 33 | 6 |
| CO.O=CCC(=O)c1ccccc1 | 47 | 12 |
| CO[C@@]1(O)CC(=O)[C@H]2C=CCC=C21 | 85 | 18 |

CC/C=C(\Cl)C=C(CO)CO

| product | barrier (kcal/mol) | reaction energy (kcal/mol) |
|---|---|---|
| CCCC1(Cl)C=C(CO)CO1 | 60 | -15 |
| CC/C=C(\Cl)CC1(CO)CO1 | 76 | 9 |

CCC(O)(CCN)OC

| product | barrier (kcal/mol) | reaction energy (kcal/mol) |
|---|---|---|
| CCC(=O)CCN.CO | 46 | 11 |
| CC/C(O)=C/CN.CO | 57 | 17 |
| C=C.CCC(=O)OC.N | 61 | 15 |
| C/C=C(/O)CCN.CO | 68 | 22 |
| CC/C(=C/CN)OC.O | 79 | 22 |